Substituent effects on [R]COC(=O)OC with hydroxyborane (addition), calculated (gas phase, no zero-point energy; relative to separate molecules; lowest routes found; ±3 kJ/mol)

R = methoxymethyl: BO.COCCOC(=O)OC → COCCOC(OC)OBO

R,barrier / kJ/mol,reaction energy / kJ/mol
chloro,80,-135
methoxymethyl,81,-120
vinyl,74,-122
acetoxy,79,-132
hydroxymethyl,73,-120
carboxymethyl,97,-123
dimethylphosphino,81,-124